Computed activation energies (gas phase, no zero-point energy; relative to separate molecules; closed-shell steps only; from a machine-learned potential)

# C1OC[C-]2C3=C1[NH+]32

| product | barrier (kJ/mol) | kind |
|---|---|---|
| N=C1C#CCOC1 | 11 ± 2 |  |
| C1OCC23NC2=C13 | 87 ± 2 |  |

---

# C[C@H]1C(=O)C[C@@H]1N

| product | barrier (kJ/mol) | kind |
|---|---|---|
| C/C=C(/O)CC=N | 137 ± 2 |  |
| C=CN.CC=C=O | 156 ± 2 | retro-[2+2] cycloaddition |
| CC1C=CC1=O.N | 231 ± 2 | loss of ammonia |
| CC1=CCC1=O.N | 234 ± 2 | loss of ammonia |
| C[C@H]1C(O)=C[C@@H]1N | 339 ± 2 |  |

---

# CC=C=S.N=NC1=CC1

| product | barrier (kJ/mol) | kind |
|---|---|---|
| C/C=C([S-])\[NH+]=N\C1=CC1 | 48 ± 3 | addition |
| C/C=C(/[S-])C1CC1=[N+]=N | 66 ± 3 | addition |
| C[C@H]1[C]SNN=C2C[C@H]21 | 85 ± 3 | [4+3] cycloaddition |
| C[C@H](C#[S+])[C@@H]1C/C1=N/[NH-] | 86 ± 3 | addition |
| CC#CSNNC1=CC1 | 115 ± 3 | addition |

---

# C/C=C/CF.OCO

| product | barrier (kJ/mol) | kind |
|---|---|---|
| CC(CCF)OCO | 219 ± 2 | addition |
| CCC(CF)OCO | 241 ± 2 | addition |
| C[C@H](CO)[C@@H](O)CF | 361 ± 2 |  |
| CC(CCF)C(O)O | 362 ± 2 | addition |

---

# C=C(CC)C1(CN)CN=N1

| product | barrier (kJ/mol) | kind |
|---|---|---|
| C=N/N=C(\CN)C(=C)CC | 146 ± 3 | ring opening |
| C=C(CC)C(=C)CN.N#N | 157 ± 9 | retro-[2+2] cycloaddition |
| C=N/N=C(/CN)C(=C)CC | 171 ± 3 | ring opening |
| C=C(CC)C1=NNC1.C=N | 188 ± 3 |  |
| C#CCC.NCC1=NNC1 | 295 ± 3 |  |
| C=C(CC)C1CN=N1.C=N | 425 ± 3 |  |

---

# C=C(O)[C@]1(O)O[C@H](Cl)S1

| product | barrier (kJ/mol) | kind |
|---|---|---|
| C=C(O)C(=O)O.S=CCl | 116 ± 3 | retro-[2+2] cycloaddition |
| C=C(O)C(O)=S.O=CCl | 130 ± 3 | retro-[2+2] cycloaddition |
| O/C(CCl)=C(\O)OC=S | 174 ± 3 |  |

---

# BC[C@](F)(ON)[C@H]1CNN1S

| product | barrier (kJ/mol) | kind |
|---|---|---|
| BF.C=C(ON)C1CNN1S | 34 ± 3 |  |

---

# C[C@H]1O[C@H](CN)[C@@]1(N)CF

| product | barrier (kJ/mol) | kind |
|---|---|---|
| C=C[C@](N)(CF)[C@H](O)CN | 285 ± 3 |  |
| C[C@H]1O[C@H](CN)[C@@]1([NH3+])[CH-]F | 295 ± 3 | [1,3] hydrogen shift |
| C[C@H]1O[C-](C[NH3+])[C@@]1(N)CF | 309 ± 3 | [1,3] hydrogen shift |
| C[C@@H](O)[C@@](N)(/C=C\N)CF | 321 ± 3 |  |
| CF.C[C@H]1O[C@H](CN)C1=N | 365 ± 3 | loss of fluoromethane |